Lowest calculated barriers found (gas phase, no zero-point energy; reactants and products apart; ±0.6 kcal/mol)

Reactant: COC(=O)C[N+](=O)[O-].[SiH4]
Product: COC(=O)CN(O)O[SiH3]
Barrier: 37.3 kcal/mol
Reaction energy: -36.3 kcal/mol

Reactant: COC(=O)C[N+](=O)[O-].[SiH4]
Product: CO[SiH3].O=CC[N+](=O)[O-]
Barrier: 46.0 kcal/mol
Reaction energy: -10.8 kcal/mol


Reactant: CC(=O)OCS.[SiH4]
Product: CC(O[SiH3])OCS
Barrier: 42.0 kcal/mol
Reaction energy: -24.0 kcal/mol

Reactant: CC(=O)OCS.[SiH4]
Product: CC=O.[SiH3]OCS
Barrier: 48.0 kcal/mol
Reaction energy: -10.8 kcal/mol

Reactant: CC(=O)OCS.[SiH4]
Product: CC(=O)OCS[SiH3].[H][H]
Barrier: 51.9 kcal/mol
Reaction energy: -6.2 kcal/mol


Reactant: COC(=O)COC(C)=O.[SiH4]
Product: COC(COC(C)=O)O[SiH3]
Barrier: 39.0 kcal/mol
Reaction energy: -25.0 kcal/mol

Reactant: COC(=O)COC(C)=O.[SiH4]
Product: CC(=O)OCC=O.CO[SiH3]
Barrier: 44.3 kcal/mol
Reaction energy: -10.0 kcal/mol

Reactant: COC(=O)COC(C)=O.[SiH4]
Product: CC(=O)OCC(=O)[SiH3].CO
Barrier: 74.5 kcal/mol
Reaction energy: 15.5 kcal/mol

Reactant: COC(=O)COC(C)=O.[SiH4]
Product: COC(=O)COC(=O)C[SiH3].[H][H]
Barrier: 79.7 kcal/mol
Reaction energy: 6.2 kcal/mol


Reactant: CSCOC(C)=O.[SiH4]
Product: CSCOC(C)O[SiH3]
Barrier: 43.4 kcal/mol
Reaction energy: -24.0 kcal/mol

Reactant: CSCOC(C)=O.[SiH4]
Product: CC(=O)[SiH3].CSCO
Barrier: 74.6 kcal/mol
Reaction energy: 13.5 kcal/mol